Easiest reactions found, calculated (electronic energies, gas phase; products apart, ions in contact; closed-shell steps only)

C=C1CN=C(C#CC)C1(C)N

| product | barrier (kcal/mol) | reaction energy (kcal/mol) | kind |
|---|---|---|---|
| C.C=C1C=NC(C#CC)=C1N | 71 ± 2 | 12 ± 1 | loss of methane |
| C=C1CN=C2C=C(C)NC12C | 83 ± 2 | -25 ± 1 |  |
| C=C1CN[C@@]2(C#CC)C[C@@]12N | 92 ± 2 | 19 ± 1 |  |

* * *

CC1C=NC(=O)C(N)=C1C[SiH3]

| product | barrier (kcal/mol) | reaction energy (kcal/mol) | kind |
|---|---|---|---|
| C[C@@H]1C=N[C@@]2(O)C(=N)[C@@]12C[SiH3] | 50 ± 1 | 46 ± 1 |  |
| C#N.C/C=C(\C[SiH3])C(N)=C=O | 68 ± 1 | 47 ± 1 | retro-[4+2] cycloaddition |
| C[C@@H]1C=NC(O)=C(N)[C@]12C[SiH2]2 | 75 ± 1 | 27 ± 1 |  |

* * *

N#Cc1ccc(CC(O)=[OH+])cc1

| product | barrier (kcal/mol) | reaction energy (kcal/mol) | kind |
|---|---|---|---|
| N#Cc1ccc(CC#[O+])cc1.O | 55 ± 1 | 16 ± 1 | loss of water |

* * *

CC(N=C=S)NS

| product | barrier (kcal/mol) | reaction energy (kcal/mol) | kind |
|---|---|---|---|
| C/C=[NH+]/[S-].N#CS | 25 ± 1 | 31 ± 1 |  |
| CC(NS)SC#N | 32 ± 1 | 6 ± 1 | [1,3] shift of a group |
| CC1N=C(S)SN1 | 47 ± 1 | -3 ± 1 |  |
| C/C=N/C=S.N=S | 61 ± 1 | 57 ± 2 |  |

* * *

NCC(O)=[OH+]

| product | barrier (kcal/mol) | reaction energy (kcal/mol) | kind |
|---|---|---|---|
| NCC#[O+].O | 51 ± 1 | 10 ± 1 | loss of water |

* * *

CO[C@@H]1OC(=S)[C@@H](C)O1

| product | barrier (kcal/mol) | reaction energy (kcal/mol) | kind |
|---|---|---|---|
| COC(=O)OC(C)C=S | 70 ± 1 | -6 ± 1 |  |
| C[C@H]1O[C@@H]2OC[C@@]1(S)O2 | 74 ± 1 | 2 ± 1 |  |
| CSC(=O)C(C)OC=O | 76 ± 2 | -20 ± 1 |  |